Computed activation energies (gas phase, electronic energies; closed-shell steps only)

CCC(C)(Cl)C1=CCC1
- C=CC(=C)C(C)(Cl)CC: barrier 37 ± 1 kcal/mol
- C/C=C(\C)C1=CCC1.Cl: barrier 45 ± 1 kcal/mol
- C=C.CC(Cl)=C1CCC1: barrier 61 ± 1 kcal/mol
- C[C@]1(Cl)CC[C@@H]2CC[C@H]21: barrier 107 ± 1 kcal/mol

CCCCCCOC
- C=CCCCC.CO: barrier 73 ± 1 kcal/mol
- C=O.CCCCCC: barrier 88 ± 2 kcal/mol
- C=C.CCCCOC: barrier 97 ± 2 kcal/mol